Computed activation energies (electronic energies, gas phase; relative to separate molecules; from a machine-learned potential, ±0.6 kcal/mol)

**C=CNNC(=C)C**

| product | barrier (kcal/mol) |
|---|---|
| CC(=N)CCC=N | 29 |
| C=CNN=C(C)C | 56 |
| C=C(C)N/N=C/C | 60 |


**C=C=C(N)N=C.C=CP(C)CP**

| product | barrier (kcal/mol) |
|---|---|
| C#CC(N)(CCP(C)CP)N=C | 34 |
| C=C/C(N)=N\CCP(C=C)CP | 37 |


**C[C@]1(O)CSC[C@@]1(O)Br**

| product | barrier (kcal/mol) |
|---|---|
| Br.CC1(O)CSCC1=O | 39 |
| Br.CC1(O)CSC=C1O | 42 |
| CC1=CSCC1(O)Br.O | 74 |
| C=C1CSCC1(O)Br.O | 77 |
| CSCC(O)(Br)C(C)=O | 89 |